Calculated relative energies of isomers, kJ/mol (gas phase, no zero-point energy; best shapes found)

isomer,energy
Cc1ccc(C)nc1,0
C/C=C\C=C(\C)C#N,112 ± 2
CC1=C=NC(C)C=C1,314 ± 2
CC1=CCC(C)=N[C]1,330 ± 2
C[C-]1C=CC(C)C#[N+]1,355 ± 2
CC1=C[C@@H]2C1=N[C@H]2C,405 ± 2

isomer,energy
O=BCN=C=O,0
O=BOC1=NC1,129 ± 2
N#COB1CO1,136 ± 2
O=BC1NC1=O,140 ± 2
O=BC1N=C1O,168 ± 2
O=[B-]=C[N+]#CO,209 ± 2

isomer,energy
O=C=NC/C=N/O,0
O=C=NC1CN1O,91 ± 2
O=C1N(O)C2CN12,162 ± 2
O=CN(O)C1C=N1,178 ± 2
[O-]/C(=N/O)[N+]1=CC1,398 ± 9

isomer,energy
CC(O)(S)CNC(=O)O,0
CC(S)(CN)OC(=O)O,37 ± 3
CC1(S)CNC(O)(O)O1,70 ± 3